Calculated relative energies of isomers, kJ/mol (electronic energies, gas phase; best shapes found; ±3 kJ/mol)

isomer,energy
O=C=C[C@@]12[C@@H](F)CP1[C@@H]2F,0
O=C=C[C@]12[C@@H](F)CP1[C@@H]2F,0
O=C=C=C1[C@@H](F)CP[C@@H]1F,26
C=PC(F)/C(C=C=O)=C\F,47
OC#C[C@]12[C@@H](F)CP1[C@@H]2F,126

isomer,energy
BN1CCC(CC)=NC1,0
BNC/C=C(/CC)N=C,87
BN(CC)CN=C=CC,125

isomer,energy
CCC=C=C=C(C=N)OC,0
CCCC#CC(=C=N)OC,46
CCCC#CC1(OC)C=N1,82
C=[O+][C-](C#CCCC)C=N,125

isomer,energy
O=C([O-])Cc1ccc(Cl)cc1,0
[O-]/C(O)=C\c1ccc(Cl)cc1,31
C=C([O-])Oc1ccc(Cl)cc1,129
O=C(O)Cc1c[c-]c(Cl)cc1,172
O=C1C/C(=C/C=[C-]/Cl)C=CO1,307

isomer,energy
Oc1cccoc1=S,0
O=C1CC=COC1=S,70
O=C1[C@@H]2C=CO[C@H]1S2,102
O=CC1CC(=O)C1=S,113

isomer,energy
C#C/N=C1\CC(C=C)S1,0
C#CN1CC=CSC1=C,4
[C-]1=CCC2=[N+]1CC=CS2,15
C=CC1C=C=NC(=C)S1,30